Loss of formaldehyde, calculated (electronic energies, gas phase; products apart, ions in contact; closed-shell steps only)

barrier, reaction energy in kJ/mol
CON(C=N)C(C)CO | C=O.CC(CO)/N=C/N | 185 ± 3 | -96 ± 3
COC(O)(Cl)C(C)=O | C/C(O)=C(/O)Cl.C=O | 283 ± 2 | 133 ± 2
C#CC(C)(N)OC | C=C=C(C)N.C=O | 182 ± 2 | 44 ± 2
COC1(Cl)CCN=C1C | C=O.CC1=C(Cl)CCN1 | 256 ± 3 | 94 ± 3
CON(C)C1CC1=C=C=O | C=O.CNC1CC1=C=C=O | 221 ± 9 | -73 ± 3
C=C=NC(C=C)CO | C=C=N/C=C\C.C=O | 195 ± 2 | 68 ± 2
CC1(C)OCCN(CO)C1=S | C=O.CC1(C)OCCN=C1S | 142 ± 3 | 133 ± 3
N#Cc1ccc(C[OH+]CO)cc1 | C=O.N#Cc1ccc(C[OH2+])cc1 | 84 ± 4 | -2 ± 4
CC[C@](C)(C#C[C@@H](C)N)OC | C=O.CCC(C)=C=CC(C)N | 194 ± 3 | 42 ± 3
C/C=C(\CC=O)OCO | C=O.CCC(=O)CC=O | 150 ± 2 | 19 ± 2